Isomers by computed energy, kJ/mol (gas phase, no zero-point energy; best shapes found; ±1.7 kJ/mol)

C=C/[O+]=C/c1ccccc1  0
C1=[O+]CC1c1ccccc1  71
C=[O+]/C=C/c1ccccc1  87
c1ccc([CH+]C2CO2)cc1  91
c1ccc(CC2=[O+]C2)cc1  109

C=C(F)C(C)(C)C#N  0
CC1(C)C(=N)C=C1F  86
CC(C)=C(F)C=C=N  90
CNC1=C(C)C(F)=C1  274